Easiest reactions found, calculated (gas phase, no zero-point energy; relative to the pair in contact; products in contact; from a machine-learned potential, ±1.1 kcal/mol)

O=C1C=C(C(F)F)C(=O)O1.O=P([O-])(O)O
* O=C1OC([O-])=CC1=C(F)F.O=P(O)(O)O, Ea = 26.5 kcal/mol   energy change 5.1 kcal/mol  (hydrogen transfer between molecules)